Easiest reactions found, calculated (gas phase, electronic energies; products apart, ions in contact; closed-shell steps only)

Reactant: O=C1C=N/C(=C\O)C1
Product: O=CC1C=C([O-])C=[NH+]1
Barrier: 67 ± 2 kcal/mol
Reaction energy: +30 ± 1 kcal/mol

Reactant: O=C1C=N/C(=C\O)C1
Product: O=CC1=CC(=O)CN1
Barrier: 67 ± 1 kcal/mol
Reaction energy: -5 ± 1 kcal/mol

Reactant: CO[SiH2]C(=N)CN
Product: CO/[SiH]=C(/N)CN
Barrier: 57 ± 1 kcal/mol
Reaction energy: +24 ± 1 kcal/mol

Reactant: CO[SiH2]C(=N)CN
Product: CO[SiH2]C1(N)CN1
Barrier: 69 ± 1 kcal/mol
Reaction energy: +12 ± 1 kcal/mol

Reactant: CO[SiH2]C(=N)CN
Product: C=N.CO[SiH2]C=N
Barrier: 75 ± 1 kcal/mol
Reaction energy: +27 ± 1 kcal/mol

Reactant: CC1=C[C@H](S)[C@H](F)N1C
Product: CC1=C[C@@H]2S[C@@H]2N1C.F
Barrier: 24 ± 1 kcal/mol
Reaction energy: +10 ± 1 kcal/mol

Reactant: CC1=C[C@H](S)[C@H](F)N1C
Product: CC1=[N+](C)C=C(S)C1.[F-]
Barrier: 63 ± 1 kcal/mol
Reaction energy: +39 ± 1 kcal/mol

Reactant: C=C=C(C)C(C)/C(C)=N/CS
Product: C=C=C(C)C(C)C(=C)N=C.S
Barrier: 53 ± 1 kcal/mol
Reaction energy: +23 ± 1 kcal/mol

Reactant: C=CCCC(C)C
Product: C=C(C)C.C=CC
Barrier: 59 ± 1 kcal/mol
Reaction energy: +20 ± 1 kcal/mol

Reactant: C=CCCC(C)C
Product: C[C@H]1CC[C@@H](C)C1
Barrier: 94 ± 1 kcal/mol
Reaction energy: -16 ± 1 kcal/mol

Reactant: C=CCCC(C)C
Product: CC1(C)CCCC1
Barrier: 103 ± 1 kcal/mol
Reaction energy: -17 ± 1 kcal/mol

Reactant: C=CCCC(C)C
Product: CC1CCCCC1
Barrier: 105 ± 1 kcal/mol
Reaction energy: -22 ± 1 kcal/mol

Reactant: C=CCCC(C)C
Product: C#C.CCC(C)C
Barrier: 114 ± 1 kcal/mol
Reaction energy: +38 ± 1 kcal/mol

Reactant: C#CC(=C=N)NCC
Product: C=C=C=C=N.CC=N
Barrier: 46 ± 1 kcal/mol
Reaction energy: +14 ± 1 kcal/mol

Reactant: C#CC(=C=N)NCC
Product: C#C/C(C=N)=N\CC
Barrier: 47 ± 1 kcal/mol
Reaction energy: -17 ± 1 kcal/mol

Reactant: C#CC(=C=N)NCC
Product: C#CC(=N)C=N.C=C
Barrier: 55 ± 1 kcal/mol
Reaction energy: +7 ± 1 kcal/mol

Reactant: C#CC(=C=N)NCC
Product: C#C[C-](C=N)/[NH+]=C/C
Barrier: 62 ± 1 kcal/mol
Reaction energy: -3 ± 1 kcal/mol

Reactant: CC1=C(OCF)SCC1
Product: CC1(C(=S)OCF)CC1
Barrier: 61 ± 2 kcal/mol
Reaction energy: +10 ± 1 kcal/mol

Reactant: CC1=C(OCF)SCC1
Product: C/C=C(/C)C(=S)OCF
Barrier: 69 ± 1 kcal/mol
Reaction energy: +5 ± 1 kcal/mol

Reactant: CC1=C(OCF)SCC1
Product: CC1(CF)CCSC1=O
Barrier: 75 ± 1 kcal/mol
Reaction energy: -25 ± 1 kcal/mol

Reactant: CC1=C(OCF)SCC1
Product: CC1=CSCC1.O=CF
Barrier: 82 ± 2 kcal/mol
Reaction energy: -3 ± 1 kcal/mol

Reactant: C=C(C)C1C=CCN1N
Product: C=C(C)C1=NCC=C1.N
Barrier: 60 ± 1 kcal/mol
Reaction energy: -25 ± 1 kcal/mol

Reactant: C=C(C)C1C=CCN1N
Product: C[C@]12C[C@@H]3CN(N)[C@H]1[C@@H]32
Barrier: 63 ± 1 kcal/mol
Reaction energy: +14 ± 1 kcal/mol

Reactant: C=C(C)C1C=CCN1N
Product: C#CC.NN1C=CCC1
Barrier: 74 ± 1 kcal/mol
Reaction energy: +34 ± 1 kcal/mol